Calculated relative energies of isomers, kcal/mol (gas phase, no zero-point energy; best shapes found; from a machine-learned potential, ±0.8 kcal/mol)

C[C@H]1N[C@H]1C(=N)OP  0.0
CCN=C=C(N)OP  17.6
CC1N/C1=C(\N)OP  21.4

---

C=C=C1COC(=N)C1(Cl)CC  0.0
CCC(Cl)(C#N)C1=C(C)OC1  3.6
C=C=C(CO)C(Cl)(C#N)CC  9.5
CCC(Cl)=C=NCC#CCO  42.9